Calculated relative energies of isomers, eV (electronic energies, gas phase; best shapes found; from a machine-learned potential, ±0.02 eV)

CS(=O)(=O)C(=O)C=C=N[SiH3]  0.00
CS(=O)(=O)C(=O)/C=C1\N[SiH2]1  0.65
CS(=O)(=O)c1cc([SiH3])no1  1.19
C=S(=O)(O)c1cc([SiH3])no1  3.18

CN1CBCC1  0.00
C[NH+]1C[BH-]=CC1  0.99
C=[N+]1C[BH2-]CC1  1.00
C=BCN(C)C  1.36
B=CCN(C)C  1.89

CC1=NCP1Br  0.00
C=N/C(C)=P/Br  0.18
C=C1NCP1Br  0.32

C=C1CC(=O)C(O)=C1C=O  0.00
C=C1CC(=O)C(=O)/C1=C\O  0.20
C=C1CC(=O)C(=O)C1C=O  0.61

C[C@@H](N=N)OC[C@H](C)F  0.00
CC(F)COCCN=N  0.26
C[C@H](F)CO[C@H]1CN1N  0.74

CC/C=N/C1CS1  0.00
C=CC/N=C/CS  0.26
SC/C=N/C1CC1  0.41
C1CC1NC1CS1  0.53
S/C=C/NC1CC1  0.56

CC#C[SiH](C)CC  0.00
CC1=C(C)[Si]1(C)C  0.19
C=C=C(C)[SiH](C)C  0.21

N=C=CC(=O)CO  0.00
OCc1ccno1  0.33
O/C=C1/C=CNO1  1.50
C1=NOC2(C1)CO2  1.53
O/C=C1\C=CNO1  1.70

CC(=O)OCC/[P+]([O-])=N/N  0.00
CC12OCCN1P(N)OO2  1.12
CC12OCCP(OO1)N2N  2.69
C=CP1OOC(C)(O)N1N  3.27
C=C1OCCP(OO)N1N  3.43
CC1(OO)OCC=PN1N  3.98

CS[C@H]1O[C@]2(C)CC[C@H]1C2  0.00
CSCOC1(C)CC=CC1  0.83
CCSOC1(C)CC=CC1  1.02